Computed reactions, easiest found (gas phase, electronic energies; machine-learned potential, ±2 kJ/mol)

reaction, barrier, reaction energy (kJ/mol)
C[Si@H]1C[C@H](O)N1Cl -> C[SiH](O)C/C=N/Cl | 156 | -119
C[Si@H]1C[C@H](O)N1Cl -> C[Si@H](Cl)N1C[C@@H]1O | 175 | -182
C[Si@H]1C[C@H](O)N1Cl -> C[SiH](CC=O)NCl | 178 | -41